Computed activation energies (gas phase, electronic energies; relative to separate molecules; closed-shell steps only)

CC1(CN)CSCNO1

| product | barrier (kcal/mol) | kind |
|---|---|---|
| C=NOC(C)(CN)CS | 55.4 ± 0.6 |  |
| CC1(CN)CSC[NH+]1[O-] | 56.9 ± 2.1 | [1,2] shift of a group |
| CC(O)(CN)CSC=N | 59.8 ± 2.1 |  |
| C=C(CN)CSCNO | 69.0 ± 0.6 |  |
| C/C(=C/SCNO)CN | 76.4 ± 0.6 |  |
| C[C@]1(CN)CS[C@@H](N)O1 | 77.7 ± 0.6 |  |

CS[C@]1(C)C[C@@H]2S[C@H]1S2

| product | barrier (kcal/mol) | kind |
|---|---|---|
| CSC1(C)[CH-][S+]2SC2C1 | 27.4 ± 2.1 | [1,2] shift of a group |
| CSC1(C)C[CH-][S+]2SC21 | 28.8 ± 2.1 | [1,2] shift of a group |

CC12NN1CCC2=N

| product | barrier (kcal/mol) | kind |
|---|---|---|
| C[C-]1[NH+]=NCCC1=N | 43.4 ± 0.6 | ring opening |
| CC1(N)N=CCC1=N | 57.9 ± 0.6 |  |
| C=C1NNCCC1=N | 78.2 ± 0.6 |  |
| C[C@]12N3CC[C@@]1(N)N32 | 85.9 ± 0.6 |  |
| CCN1NC1(C)C#N | 96.5 ± 0.6 |  |

CCC1(CNN)CO1

| product | barrier (kcal/mol) | kind |
|---|---|---|
| CCC(C=O)CNN | 58.1 ± 2.1 |  |
| CC/C(=C/NN)CO | 62.2 ± 0.6 |  |
| CCC(=O)CCNN | 65.0 ± 2.1 |  |
| CCC1(C=N)CO1.N | 67.1 ± 0.6 | loss of ammonia |

CS[C@]1(ON)CC=NC[C@@H]1C

| product | barrier (kcal/mol) | kind |
|---|---|---|
| CC1CN=CC=C1ON.CS | 53.4 ± 0.8 | loss of methanethiol |
| CSC1=C(C)CN=CC1.NO | 68.3 ± 0.8 |  |
| C=C/N=C/[C@H](C)[C@H](ON)SC | 89.5 ± 0.8 |  |
| C=N/C=C\C(CC)(ON)SC | 107.7 ± 0.8 |  |

Clc1coc(Cl)n1.NC1N=CN1S

| product | barrier (kcal/mol) | kind |
|---|---|---|
| NC1=N[C@H]([C@]2(Cl)COC(Cl)=N2)N1S | 44.3 ± 0.9 | addition |

CC1C/C(=C/OC=O)CO1

| product | barrier (kcal/mol) | kind |
|---|---|---|
| C=O.CC1CC(C=O)=CO1 | 56.7 ± 0.4 | loss of formaldehyde |
| CC1CC(C=O)(C=O)CO1 | 58.7 ± 0.4 | [1,3] shift of a group |
| C=CC/C(=C/OC=O)CO | 69.3 ± 0.4 |  |
| C=C(COC=O)CC(C)=O | 72.9 ± 2.1 |  |
| C/C=C/C(=C/OC=O)CO | 78.9 ± 0.4 |  |

C=C(/C=C\C)N(C)C

| product | barrier (kcal/mol) | kind |
|---|---|---|
| C=C/C=C(\C)N(C)C | 38.8 ± 0.6 | [1,5] hydrogen shift |
| C=C(C1CC1)N(C)C | 72.3 ± 0.6 |  |
| C=[N+](C)[C-](C)/C=C\C | 74.0 ± 0.6 | [1,4] hydrogen shift |

CC/C=N\SC.NC(CP)CCl

| product | barrier (kcal/mol) | kind |
|---|---|---|
| CC[C@H](NSC)PC[C@@H](N)CCl | 45.7 ± 0.9 | addition |

N[C@H]1C(=S)N=NC(=O)[C@H]1F

| product | barrier (kcal/mol) | kind |
|---|---|---|
| [NH2+]=CC(F)/C([O-])=N\N=C=S | 23.8 ± 0.7 | ring opening |
| N#N.N[C@H]1C(=S)C(=O)[C@H]1F | 38.0 ± 2.1 | loss of nitrogen |
| N/C=C1N=N/C(=C/F)OS/1 | 45.3 ± 0.7 | [3,3] sigmatropic shift |
| O[C@]12N=NC(=S)[C@H](N1)[C@@H]2F | 62.5 ± 0.7 |  |
| N/C=C(F)/C(O)=N\N=C=S | 82.9 ± 0.7 |  |

C/N=C/[C@H](S)[C@H](F)OC

| product | barrier (kcal/mol) | kind |
|---|---|---|
| CN[C@@H]1S[C@@H]1[C@H](F)OC | 23.2 ± 0.6 |  |
| C/N=C/C(S)=C/OC.F | 51.4 ± 0.6 | loss of hydrogen fluoride |
| CN/C=C(\S)C(F)OC | 61.9 ± 0.6 | [1,3] hydrogen shift |
| C/N=C/C(S)=C\F.CO | 71.9 ± 0.6 | loss of methanol |
| CN[C@@H]1CO[C@@H](F)[C@H]1S | 89.0 ± 0.7 |  |

CC/C=C/C(N)O

| product | barrier (kcal/mol) | kind |
|---|---|---|
| CC/C=C/C=O.N | 40.8 ± 0.5 | loss of ammonia |
| CC/C=C/C=N.O | 52.3 ± 0.5 | loss of water |
| CCC=C=CN.O | 66.3 ± 0.5 | loss of water |
| CCC[C@H]1O[C@@H]1N | 74.3 ± 0.5 |  |
| C=CCC.NC=O | 76.0 ± 0.5 |  |
| C=CCC.N=CO | 94.8 ± 0.5 |  |